Calculated barriers (gas phase, electronic energies; closed-shell steps only; from a machine-learned potential, ±4 kJ/mol)

reaction, barrier (kJ/mol)
COC(=O)CC(=O)C(O)C(F)F>>CO[C@]1(O)CC(=O)[C@@H](C(F)F)O1  193
COC(=O)CC(=O)C(O)C(F)F>>CO.O=C1CC(=O)C(C(F)F)O1  206
COC(=O)CC(=O)C(O)C(F)F>>COC(=O)C[C@]1(O)O[C@H]1C(F)F  236
COC(=O)CC(=O)C(O)C(F)F>>COC(=O)/C=C(\O)C(O)C(F)F  268
COC(=O)CC(=O)C(O)C(F)F>>COC(=O)CC(=O)/C(O)=C/F.F  295
COC(=O)CC(=O)C(O)C(F)F>>COC(=O)CC(=O)/C(O)=C\F.F  298
COC(=O)CC(=O)C(O)C(F)F>>COC(=O)CC(=O)C=C(F)F.O  346
COC(=O)CC(=O)C(O)C(F)F>>C=C1OC1C(F)F.COC(=O)O  362
COC(=O)CC(=O)C(O)C(F)F>>COC(=O)CC=O.O=CC(F)F  441
C=C(C)CC(=O)C(O)C1CCC1>>C#CC.C=C(O)C(O)C1CCC1  308
C=C(C)CC(=O)C(O)C1CCC1>>C=C(C)C.O=CC1CCC1.[C-]#[O+]  318
O=C(O)CCC(=O)C(O)B(O)O>>O=C(O)C/C=C(\O)C(O)B(O)O  311
O=C(O)CCC(=O)C(O)B(O)O>>O.O=C=CCC(=O)C(O)B(O)O  328
O=C(O)CCC(=O)C(O)B(O)O>>CCC(=O)OC(=O)C(O)B(O)O  366
O=C(O)CCC(=O)C(O)B(O)O>>O=CB(O)O.O=CCCC(=O)O  457